Isomers by computed energy, kcal/mol (gas phase, electronic energies; best shapes found)

| isomer | energy |
|---|---|
| C=CC1=PN(C)CC1 | 0.0 |
| CN1CCC2=CCP21 | 21.0 ± 0.6 |
| C=NCCC1=PCC1 | 23.9 ± 0.6 |
| CNCCC1=CC=P1 | 52.5 ± 0.6 |

---

| isomer | energy |
|---|---|
| CC=C=C([SiH3])CO | 0.0 |
| CC([SiH3])C#CCO | 4.7 ± 0.5 |
| CC([SiH3])/C=C1\CO1 | 12.3 ± 0.5 |

---

| isomer | energy |
|---|---|
| CC/C(F)=C1/CC1=S | 0.0 |
| C/C(CF)=C1\CC1=S | 2.2 ± 0.6 |
| CC1=C2CC2(F)SC1 | 4.8 ± 0.6 |
| C[C@@]1(F)C[C@@]12CC2=S | 7.9 ± 0.6 |
| CC1(F)CSC2=C1C2 | 10.1 ± 0.6 |
| CC12C[S+]1[C-]1CC12F | 46.7 ± 0.6 |

---

| isomer | energy |
|---|---|
| C=COC(F)(CBr)C(N)=O | 0.0 |
| N=C1OCCOC1(F)CBr | 6.5 ± 0.7 |
| C=COC(F)(CBr)C(=N)O | 13.3 ± 0.7 |
| C=COC(=N)C(O)(F)CBr | 14.4 ± 0.7 |
| N#CC(F)(CBr)OCCO | 16.9 ± 0.7 |
| N=CC(F)(CBr)OCC=O | 21.3 ± 0.7 |
| N#COCCOC(F)CBr | 24.8 ± 0.7 |

---

| isomer | energy |
|---|---|
| C[C@@H]1CCN[C@@H](C)[C@@H]1F | 0.0 |
| C=C[C@H](F)[C@H](C)CCN | 20.1 ± 0.6 |
| C[C@@H]1[CH-]C[NH2+][C@@H](C)[C@@H]1F | 73.4 ± 0.7 |
| C[C@@H]1CC[NH2+][C@@H](C)[C-]1F | 77.6 ± 0.6 |

---

| isomer | energy |
|---|---|
| CC(=O)C(=S)CCOCN | 0.0 |
| CC(=O)/C(S)=C\COCN | 2.9 ± 0.7 |
| CC1(O)S/C1=C/COCN | 16.7 ± 0.7 |

---

| isomer | energy |
|---|---|
| C/C=C1/C(=O)NC1=S | 0.0 |
| C=C[C@@]12S[C@@H]1NC2=O | 22.1 ± 0.6 |
| C=CC(=C=O)SC=N | 23.7 ± 0.6 |
| C=CC1(S)C=NC1=O | 29.3 ± 0.6 |
| C=CC1(C=S)NC1=O | 39.1 ± 0.6 |

---

| isomer | energy |
|---|---|
| CC/C=C1\OCC=CN1C | 0.0 |
| CC/C=C\N(C)/C=C\C=O | 2.9 ± 0.7 |
| C=C/C=[N+](C)\C([O-])=C\CC | 22.1 ± 0.7 |

---

| isomer | energy |
|---|---|
| C=CCCC(O)(O)c1ccc(Cl)cc1 | 0.0 |
| OC1(O)CC[C@@H]2C[C@H]3C=C(Cl)[C@@H]2C=C31 | 32.9 ± 1.0 |
| C=C1CCC(O)(O)C2=CC1C(Cl)=CC2 | 42.8 ± 1.0 |

---

| isomer | energy |
|---|---|
| OCn1cccc1 | 0.0 |
| OCC1C=CC=N1 | 10.7 ± 0.5 |
| C=[N+]1[CH-]C=CC1O | 45.2 ± 0.6 |